Calculated relative energies of isomers, kJ/mol (electronic energies, gas phase; best shapes found; from a machine-learned potential, ±3 kJ/mol)

CCCOC(N)=S  0
CC(CO)C(N)=S  6
CC(CO)C(=N)S  51
C[C@@H]1CO[C@@]1(N)S  102
C[C@@H]1CO[C@@]1([NH3+])[S-]  194

C[C]N(CF)C(=O)Cl  0
C/C(=N\CF)O[C]Cl  51
CC1=[N+](CF)[C-](Cl)O1  63

CCC1=NC(F)(SC)OC1  0
CCC(C=O)N(C)C(F)=S  23
CCC1=COC(F)(SC)N1  28
CCC(C=O)/N=C(\F)SC  35
CCC(=C\O)/N=C(\F)SC  67

NC(=O)COC(=O)OCC=O  0
O=CCOC(=O)NC(=O)CO  26
NC(=O)COC(=O)O/C=C/O  43
N=C(O)COC(=O)OCC=O  51
NC(=O)COC1(O)OC=CO1  73
N/C(O)=C\OC(=O)OCC=O  109